[R]C(C)=N with vinyl alcohol (addition): calculated barriers for 5 substituents R (electronic energies, gas phase; relative to separate molecules; lowest routes found; machine-learned potential, ±0.6 kcal/mol)

R = trimethylsilyl: C=CO.CC(=N)[Si](C)(C)C → CC(N)(CC=O)[Si](C)(C)C

R,barrier / kcal/mol,reaction energy / kcal/mol
trimethylsilyl,11.7,-24.4
H,14.5,-26.9
methoxymethyl,17.4,-25.6
aminomethyl,21.1,-25.6
methoxy,22.4,-16.1